Isomers, calculated energies in kJ/mol (electronic energies, gas phase; best shapes found)

NCC1=CCCC(=O)S1  0
NCC1=CCC=C(O)S1  71 ± 3
NCC(=S)CCC=C=O  117 ± 3
NCC(=S)/C=C\CC=O  119 ± 3
NC/C(S)=C/CC=C=O  129 ± 3
OC12CCC=C(CN1)S2  152 ± 3
NC/C([S-])=C/CCC#[O+]  260 ± 9

CCC(C)(CC)C(=O)Cl  0
CCC(=O)C(C)(Cl)CC  19 ± 3
C/C=C(\O)C(C)(Cl)CC  61 ± 3

CC1(C)CC(N)OC1=N  0
CC(C)(/C=C/N)C(N)=O  5 ± 3
CC(C)(CC=N)C(=N)O  54 ± 3
CC(C)(/C=C/N)C(=N)O  56 ± 3

CN1CSC(Cl)SC1=C=N  0
C[N+]1=CSC(Cl)S/C1=C\[NH-]  16 ± 3
[CH2-][N+]1=C(C=N)SC(Cl)SC1  45 ± 3
CN1CS[C@@H](Cl)S[C@]12C=N2  47 ± 3
CN(C#CN)CSC(=S)Cl  77 ± 3

C/C=C\C(C(C)=N)C(C)C  0
CC/C=N/C(C)=C\C(C)C  11 ± 3
CC[C@@H]1N=C(C)[C@@H]1C(C)C  25 ± 3

CCC(C#CC(=O)OP)C=O  0
CCC(=C=C=C(O)OP)C=O  102 ± 3
CC[C@@H](C#C[C@]1(O)OP1)C=O  105 ± 3
CCC1=C=C(C(=O)OP)OC1  146 ± 3